Loss of ethane: 12 computed examples (electronic energies, gas phase; products apart; closed-shell steps only)

(reaction energy, barrier; kJ/mol)
- CCC(C)(S)C(C)(C)O → CC.CC(=S)C(C)(C)O: +65 ± 3, 301 ± 3
- CCC(S)(Cl)CO → CC.OCC(=S)Cl: +84 ± 2, 334 ± 2
- C=C(C)C(O)CC → C=C(C)C=O.CC: +42 ± 1, 371 ± 1
- CCC(O)CC[SiH3] → CC.O=CCC[SiH3]: +55 ± 2, 372 ± 2
- C=C(Cl)/N=C/C(=O)CC → C=C(Cl)N=C=C=O.CC: +230 ± 3, 378 ± 9
- CCC(O)CC#CBr → CC.O=CCC#CBr: +72 ± 2, 380 ± 2
- CCOC(C)OCCl → CC.CC(=O)OCCl: -46 ± 2, 382 ± 9
- CCC(=N)N[SiH2]C → CC.C[SiH2]N=C=N: +72 ± 2, 402 ± 2
- C=NCOC(N)(N)CC → C=NCOC(=N)N.CC: +32 ± 3, 410 ± 3
- C=NC(O)/N=C(\N)CC → C=NC(O)N=C=N.CC: +108 ± 3, 419 ± 3
- C=CC(N)(CC)CNC → C=CC(=N)CNC.CC: +58 ± 3, 423 ± 3
- C=C(C)C(N)(Cl)CC → C=C(C)C(=N)Cl.CC: +68 ± 2, 443 ± 2